Computed activation energies (electronic energies, gas phase; relative to separate molecules; closed-shell steps only)

C[Si](C)(Cl)Cc1ccncc1

| product | barrier (kcal/mol) |
|---|---|
| C=[Si](C)Cc1ccncc1.Cl | 81.0 ± 0.8 |
| C[Si@@]1(Cl)CC2=CCN=C[C@@H]2C1 | 91.3 ± 0.8 |
| C[Si@@]1(Cl)CC2=C[C@H](C1)N=CC2 | 93.1 ± 0.8 |
| C[Si](C)(Cl)CC1=C=CN=CC1 | 114.7 ± 0.8 |

C=C/C=C/O.C=[N+](C)[O-]

| product | barrier (kcal/mol) |
|---|---|
| CN(O)CC/C=C\C=O | 17.9 ± 0.6 |
| CN1CC(/C=C/O)CO1 | 18.1 ± 0.7 |
| C=C[C@@H]1CN(C)O[C@H]1O | 18.2 ± 0.6 |

C=CC=C.CNC

| product | barrier (kcal/mol) |
|---|---|
| C/C=C\CN(C)C | 28.8 ± 0.5 |
| C=CCCN(C)C | 43.5 ± 0.5 |
| C/C=C\CCNC | 48.8 ± 2.1 |
| C=CC(C)N(C)C | 49.1 ± 0.5 |
| C/C=C/CN(C)C | 55.8 ± 0.5 |
| C[C@@H]1C[C@@H]1N(C)C | 69.7 ± 0.6 |

C/C=C\Cl.C1=CCC=C1

| product | barrier (kcal/mol) |
|---|---|
| C[C@@H]1[C@H](Cl)[C@@H]2C=C[C@H]1C2 | 20.0 ± 0.6 |
| C[C@@H]1[C@H](Cl)[C@H]2C=C[C@@H]1C2 | 20.7 ± 0.6 |
| CC(CCl)C1C=CC=C1 | 34.0 ± 0.6 |
| C=C[C@@H](Cl)[C@@H]1C=CCC1 | 36.4 ± 0.6 |
| C=C[C@@H](Cl)[C@H]1C=CCC1 | 38.5 ± 0.7 |

CC(=O)O/C(C)=C\C1CC1

| product | barrier (kcal/mol) |
|---|---|
| CC(=O)C(C(C)=O)C1CC1 | 55.5 ± 0.4 |
| C=C=CC1CC1.CC(=O)O | 63.9 ± 0.4 |
| CC(=O)C=C1CC1.CC=O | 66.5 ± 0.5 |
| C/C(O)=C/C1CC1.C=C=O | 72.9 ± 0.4 |

CC(C)=COc1ccccc1

| product | barrier (kcal/mol) |
|---|---|
| C=C(C)C=O.c1ccccc1 | 70.6 ± 0.4 |

COC(C)(S)C(=O)CBr

| product | barrier (kcal/mol) |
|---|---|
| CC(=S)C(=O)CBr.CO | 38.2 ± 0.6 |
| CO[C@@]1(C)S[C@@]1(O)CBr | 40.3 ± 0.6 |
| C/C(S)=C(\O)CBr.C=O | 56.4 ± 0.6 |
| COC(C)(S)/C(O)=C/Br | 73.3 ± 0.6 |
| C=C(S)C(=O)CBr.CO | 75.5 ± 0.6 |

C=C(C)C1CO1.F

| product | barrier (kcal/mol) |
|---|---|
| CC(C)(F)C1CO1 | 41.7 ± 0.5 |
| C[C@@H](CF)[C@H]1CO1 | 52.5 ± 0.5 |
| C[C@@H](CF)[C@@H]1CO1 | 52.6 ± 0.5 |